Computed reactions and their energies (gas phase, no zero-point energy; relative to separate molecules; products apart, ions in contact; closed-shell steps only; machine-learned potential)

{
  "reactant": "C=N[C@@H]([SiH3])[C@@H](C)OC",
  "reactions_kcal_mol": [
    {
      "product": "C=N/C=C/C.CO[SiH3]",
      "reaction_energy": -9,
      "error": 1
    },
    {
      "product": "C/N=C/C(C)[O+](C)[SiH2-]",
      "reaction_energy": 29,
      "error": 1
    },
    {
      "product": "C=[NH+][C@@H]([SiH2-])[C@@H](C)OC",
      "reaction_energy": 44,
      "error": 1,
      "type": "[1,3] hydrogen shift"
    },
    {
      "product": "C/N=C/[SiH3].C=COC",
      "reaction_energy": 23,
      "error": 1
    },
    {
      "product": "CO[C@@H]1CCN[C@H]1[SiH3]",
      "reaction_energy": -10,
      "error": 1
    }
  ]
}

{
  "reactant": "C=C(C)C1=C=COC(Cl)=C1C",
  "reactions_kcal_mol": [
    {
      "product": "C#C/C(C(=C)C)=C(/C)C(=O)Cl",
      "reaction_energy": -25,
      "error": 1,
      "type": "ring opening"
    },
    {
      "product": "C=C(C)C1=C(C)C(Cl)OC#C1",
      "reaction_energy": 41,
      "error": 1,
      "type": "[1,5] hydrogen shift"
    },
    {
      "product": "CC1=C2C3=CO[C@@](Cl)(C1)[C@]32C",
      "reaction_energy": 46,
      "error": 1
    }
  ]
}

{
  "reactant": "C#CC#CC.COC(S)C#N",
  "reactions_kcal_mol": [
    {
      "product": "COC(S)C1=NC(C)=C=C=C1",
      "reaction_energy": -21,
      "error": 1,
      "type": "[4+2] cycloaddition"
    },
    {
      "product": "C#CC(=C=C)C(=N)C(S)OC",
      "reaction_energy": -6,
      "error": 1,
      "type": "addition"
    },
    {
      "product": "COC(S)C1=NC=C=C=C1C",
      "reaction_energy": -18,
      "error": 1,
      "type": "[4+2] cycloaddition"
    }
  ]
}

{
  "reactant": "CC(=O)c1nnc[nH]1.OC1(CS)CC1",
  "reactions_kcal_mol": [
    {
      "product": "CC(O)(SCC1(O)CC1)c1nnc[nH]1",
      "reaction_energy": -9,
      "error": 1,
      "type": "addition"
    },
    {
      "product": "CC(=O)[C@@]1([C@H]2C[C@@]2(O)CS)N=NCN1",
      "reaction_energy": 15,
      "error": 1,
      "type": "addition"
    }
  ]
}

{
  "reactant": "COCO[P+](O)(O)OC(C)=O",
  "reactions_kcal_mol": [
    {
      "product": "CC(=O)O[PH+](O)O.COC=O",
      "reaction_energy": 17,
      "error": 1
    },
    {
      "product": "C=O.CO[P+](O)(O)OC(C)=O",
      "reaction_energy": 6,
      "error": 1,
      "type": "loss of formaldehyde"
    }
  ]
}

{
  "reactant": "CP1CNCO1",
  "reactions_kcal_mol": [
    {
      "product": "C=NCP(C)O",
      "reaction_energy": 8,
      "error": 1
    },
    {
      "product": "C.C=NCP=O",
      "reaction_energy": 29,
      "error": 1,
      "type": "loss of methane"
    },
    {
      "product": "C=PCNCO",
      "reaction_energy": 35,
      "error": 1
    },
    {
      "product": "CPCNC=O",
      "reaction_energy": 4,
      "error": 1
    },
    {
      "product": "C/P=C\\NCO",
      "reaction_energy": 22,
      "error": 1
    },
    {
      "product": "C/P=C/NCO",
      "reaction_energy": 23,
      "error": 1
    },
    {
      "product": "CP1CN=CO1.[H][H]",
      "reaction_energy": 20,
      "error": 1,
      "type": "loss of hydrogen"
    }
  ]
}

{
  "reactant": "NCOC(N)=O.O=C1SN2C(=O)CN12",
  "reactions_kcal_mol": [
    {
      "product": "N=C(OCN)OC1(O)CN2C(=O)SN21",
      "reaction_energy": 14,
      "error": 1,
      "type": "addition"
    }
  ]
}

{
  "reactant": "CNC1=C(NO)C(S)C1",
  "reactions_kcal_mol": [
    {
      "product": "C/N=C1\\CC(S)C1=N.O",
      "reaction_energy": -28,
      "error": 1,
      "type": "loss of water"
    },
    {
      "product": "C=C(NC)/C(=C/S)NO",
      "reaction_energy": -8,
      "error": 1,
      "type": "ring opening"
    },
    {
      "product": "C/[NH+]=C1\\C[C@@H]([S-])[C@@H]1NO",
      "reaction_energy": 31,
      "error": 1,
      "type": "[1,3] hydrogen shift"
    },
    {
      "product": "CN/C(C)=C(/C=S)NO",
      "reaction_energy": -20,
      "error": 1
    }
  ]
}

{
  "reactant": "N#CCC1C(=O)OC(=O)/C1=C/[O-]",
  "reactions_kcal_mol": [
    {
      "product": "O=C[C@@]12C[C@@H]1C(=O)OC2=O.[C-]#N",
      "reaction_energy": 53,
      "error": 1,
      "type": "loss of cyanide"
    },
    {
      "product": "O=C1OC(=O)C2COC=C12.[C-]#N",
      "reaction_energy": 51,
      "error": 1,
      "type": "loss of cyanide"
    }
  ]
}

{
  "reactant": "C[C@@H]1C=C(N)[C@H](S)C1",
  "reactions_kcal_mol": [
    {
      "product": "C[C@H]1C[C@H]2S[C@@]2(N)C1",
      "reaction_energy": 1,
      "error": 1
    },
    {
      "product": "CC1C=CC(N)=C1.S",
      "reaction_energy": 20,
      "error": 1,
      "type": "loss of hydrogen sulfide"
    },
    {
      "product": "C[C@@H]1CC(=N)[C@H](S)C1",
      "reaction_energy": 0,
      "error": 1,
      "type": "[1,3] hydrogen shift"
    },
    {
      "product": "CC(C)/C=C(/N)C=S",
      "reaction_energy": 14,
      "error": 1
    }
  ]
}

{
  "reactant": "O=NC1NCB1N=S",
  "reactions_kcal_mol": [
    {
      "product": "B1=N\\SO/N=C/NC/1",
      "reaction_energy": -16,
      "error": 2,
      "type": "[3,3] sigmatropic shift"
    },
    {
      "product": "O=N/C=[NH+]\\CB=N[S-]",
      "reaction_energy": -2,
      "error": 2,
      "type": "ring opening"
    },
    {
      "product": "S=NB1CNC=NO1",
      "reaction_energy": -63,
      "error": 2,
      "type": "[1,3] shift of a group"
    },
    {
      "product": "O=NC1NCB=[N+]1[S-]",
      "reaction_energy": 25,
      "error": 2,
      "type": "[1,2] shift of a group"
    },
    {
      "product": "O/N=C1/NCB1N=S",
      "reaction_energy": -17,
      "error": 2,
      "type": "[1,3] hydrogen shift"
    }
  ]
}

{
  "reactant": "CC(N)SC=S.CC1C(F)=C1Cl",
  "reactions_kcal_mol": [
    {
      "product": "C[C@@H]1[C-](F)[C@]1(Cl)[NH2+][C@H](C)SC=S",
      "reaction_energy": 24,
      "error": 1,
      "type": "addition"
    }
  ]
}